Calculated reactions, lowest barriers found (electronic energies, gas phase; reactants and products apart; closed-shell steps only; machine-learned potential)

reaction, reaction energy, barrier (kcal/mol)
C/C=N\C(C(C)=S)C(O)O>>C/C=N\C=C(\C)S.O=CO  0 ± 1  32 ± 1
C/C=N\C(C(C)=S)C(O)O>>C[C@H]1N=C(C(O)O)[C@H](C)S1  -21 ± 1  45 ± 1
C/C=N\C(C(C)=S)C(O)O>>C/C=N\C(C=O)C(C)=S.O  14 ± 1  47 ± 1
C/C=N\C(C(C)=S)C(O)O>>CC/N=C/C(C)=S.O=CO  -1 ± 1  48 ± 1
C/C=N\C(C(C)=S)C(O)O>>C/C=N\[C@H]1[C@H](O)O[C@@]1(C)S  10 ± 1  49 ± 1
COC(=O)/C=C\Br>>COC1=CC(Br)O1  37 ± 1  64 ± 1
COC(=O)/C=C\Br>>C=O.O=C=CCBr  31 ± 1  65 ± 1
COC(=O)/C=C\Br>>C=[O+][C-](O)/C=C\Br  61 ± 1  68 ± 1
COC(=O)/C=C\Br>>COC(O)=C=CBr  42 ± 1  70 ± 1
COC(=O)/C=C\Br>>CO.O=C=C=CBr  52 ± 1  78 ± 1
CC(=O)C/C=C\Br>>C/C(O)=C/C=C\Br  5 ± 1  66 ± 1
CC(=O)C/C=C\Br>>C=C(O)C/C=C\Br  12 ± 1  69 ± 1
CC(=O)C/C=C\Br>>C=C=O.C=CCBr  28 ± 1  71 ± 1
CC(=O)C/C=C\Br>>CC(=O)[C@H]1C[C@@H]1Br  4 ± 1  71 ± 1
C=NC[C@H]1[C@@H](CC)N1N=C>>C=N/C=C/C(CC)/N=N/C  -14 ± 1  42 ± 1
C=NC[C@H]1[C@@H](CC)N1N=C>>C=NCC(/C=C\C)/N=N/C  -10 ± 1  43 ± 1
C=NC[C@H]1[C@@H](CC)N1N=C>>C#N.C=NC[C@@H]1N[C@@H]1CC  -12 ± 1  60 ± 1
C=C(C)CC(=O)/C=C(/C)[O-]>>CC(=O)C1C[C-](C)CC1=O  39 ± 1  48 ± 1
C=C(C)CC(=O)/C=C(/C)[O-]>>C=C(C)CC(=O)CC(=C)[O-]  18 ± 1  74 ± 1
C=C(C)/N=C/Br.CC(Cl)N(C)P>>CC(C)=N[C@H](Br)PN(C)[C@@H](C)Cl  -29 ± 1  30 ± 1
C=C(C)/N=C/Br.CC(Cl)N(C)P>>C/C(CPN(C)C(C)Cl)=N/CBr  -27 ± 1  33 ± 1
C=C(C)/N=C/Br.CC(Cl)N(C)P>>CC(C)=N[C@H](Br)CN(P)[C@@H](C)Cl  -27 ± 1  51 ± 2
C=NCC1(CF)CCO1>>C=N/C=C(/CF)CCO  -11 ± 1  61 ± 1
C=NCC1(CF)CCO1>>C=NCC(=C)CF.C=O  15 ± 1  62 ± 1
C=NCC1(CF)CCO1>>C=NC.FCC1=CCO1  34 ± 1  65 ± 1
C=NCC1(CF)CCO1>>C=C.C=NCC(=O)CF  10 ± 1  65 ± 1
C=NCC1(CF)CCO1>>C=NCC1(F)CCOC1  -18 ± 1  66 ± 1
C=NCC1(CF)CCO1>>C=NC.F/C=C1\CCO1  30 ± 1  67 ± 1
C=NCC1(CF)CCO1>>C=CC(O)(CF)CN=C  -9 ± 1  95 ± 1
C=NCC1(CF)CCO1>>C=NCC1(CF)[CH-]C[OH+]1  91 ± 1  95 ± 1
CC(=N)/C(=C\P)OC=S>>CC1=[NH+]C([S-])O/C1=C/P  9 ± 1  16 ± 1
CC(=N)/C(=C\P)OC=S>>C/C(N)=C(/C=P)OC=S  -5 ± 1  18 ± 1